Calculated start, saddle point and product (gas phase, electronic energies; ±0.8 kcal/mol)

NNC[C@@H]1N=NCN(N)[C@H]1O → NNC/N=N\C(C=O)CNN

23
reactant, positions in Å
N 2.97 -1.47 0.31
N 2.28 -0.50 1.11
C 0.85 -0.67 0.94
C 0.36 -0.64 -0.51
N 0.95 0.52 -1.20
N 0.42 1.63 -1.10
C -0.81 1.78 -0.29
N -1.72 0.65 -0.28
N -2.58 0.62 0.85
C -1.16 -0.64 -0.60
O -1.46 -1.00 -1.93
H 3.13 -1.11 -0.63
H 3.87 -1.62 0.74
H 2.54 0.43 0.82
H 0.57 -1.63 1.37
H 0.37 0.11 1.53
H 0.74 -1.52 -1.02
H -0.45 2.01 0.73
H -1.32 2.67 -0.66
H -3.32 1.29 0.70
H -2.07 0.90 1.69
H -1.58 -1.35 0.11
H -2.37 -0.73 -2.08

23
transition state, 41.6 kcal/mol above the reactant
N 3.05 -1.46 0.36
N 2.35 -0.45 1.10
C 0.92 -0.65 0.95
C 0.40 -0.70 -0.49
N 0.94 0.46 -1.23
N 0.36 1.56 -1.18
C -0.88 1.71 -0.38
N -1.78 0.55 -0.36
N -2.76 0.57 0.67
C -1.11 -0.84 -0.59
O -1.61 -1.05 -1.82
H 3.21 -1.16 -0.59
H 3.95 -1.59 0.81
H 2.59 0.46 0.75
H 0.65 -1.60 1.43
H 0.43 0.15 1.51
H 0.82 -1.57 -0.99
H -0.58 1.95 0.64
H -1.41 2.56 -0.80
H -3.39 1.35 0.48
H -2.29 0.77 1.55
H -1.49 -1.48 0.22
H -2.18 0.17 -1.40

23
product, 19.1 kcal/mol relative to the reactant
N 3.01 -1.05 0.53
N 1.98 -0.29 1.17
C 0.68 -0.85 0.85
C 0.43 -1.04 -0.65
N 0.80 0.11 -1.50
N 0.31 1.25 -1.38
C -0.72 1.63 -0.38
N -1.79 0.70 -0.10
N -2.74 1.25 0.82
C -0.92 -1.63 -0.98
O -1.52 -1.45 -2.01
H 3.21 -0.68 -0.40
H 3.85 -0.95 1.08
H 2.02 0.67 0.86
H 0.62 -1.84 1.32
H -0.08 -0.22 1.30
H 1.13 -1.82 -0.97
H -0.18 1.84 0.55
H -1.09 2.59 -0.75
H -2.82 2.25 0.69
H -2.38 1.09 1.75
H -1.30 -2.34 -0.22
H -2.30 0.50 -0.96

Bond lengths, start to saddle to product (Å; atoms in order): N8-C10 1.44, 1.56, 2.64; O11-H23 0.96, 1.41, 2.35; N8-H23 2.36, 1.17, 1.01